Lowest calculated barriers found (electronic energies, gas phase; products apart)

O=[N+]([O-])n1cccc1
1. O=[N+]([O-])C1C=CC=N1; barrier 35.4 ± 0.6 kcal/mol, ΔE -1.0 ± 0.6 kcal/mol  ([1,5] shift of a group)

* * *

OC(O)(CC1CCC1)OC(F)(F)F
1. O=C(O)CC1CCC1.OC(F)(F)F; barrier 23.1 ± 0.9 kcal/mol, ΔE -5.7 ± 0.9 kcal/mol
2. O.O=C(CC1CCC1)OC(F)(F)F; barrier 44.2 ± 0.9 kcal/mol, ΔE 1.5 ± 0.9 kcal/mol  (loss of water)
3. C=C.C=CCC(O)(O)OC(F)(F)F; barrier 68.5 ± 2.2 kcal/mol, ΔE 23.4 ± 0.9 kcal/mol  (retro-[2+2] cycloaddition)
4. CC1CCC1.O=C(O)OC(F)(F)F; barrier 89.1 ± 0.9 kcal/mol, ΔE 1.9 ± 0.9 kcal/mol